Computed reactions, easiest found (electronic energies, gas phase; relative to separate molecules; products apart, ions in contact; closed-shell steps only)

Start: Cl[C@@]1([C@H]2CC=N2)NO1

| product | barrier (kcal/mol) | reaction energy (kcal/mol) | kind |
|---|---|---|---|
| C=C/N=C/C1(Cl)NO1 | 35 ± 1 | -5 ± 1 | ring opening |
| N=C(Cl)OC1CC=N1 | 45 ± 2 | -46 ± 1 |  |
| O=C(Cl)NC1CC=N1 | 50 ± 2 | -67 ± 1 |  |

Start: NC1=C2CN2O1

| product | barrier (kcal/mol) | reaction energy (kcal/mol) | kind |
|---|---|---|---|
| NC(=O)C1=NC1 | 3 ± 1 | -86 ± 1 | ring opening |
| C=C1[N-]OC1=[NH2+] | 25 ± 1 | -24 ± 1 | ring opening |

Start: CC[C@@H](N)[C@H](N)CC

| product | barrier (kcal/mol) | reaction energy (kcal/mol) | kind |
|---|---|---|---|
| CC/C=C(/N)CC.N | 77 ± 1 | 11 ± 1 | loss of ammonia |
| CC[C-](N)C([NH3+])CC | 78 ± 1 | 68 ± 1 | [1,3] hydrogen shift |
| C/C=C/C(N)CC.N | 79 ± 1 | 15 ± 1 | loss of ammonia |
| CCC=N.CCCN | 103 ± 1 | 20 ± 1 |  |
| CC.CCC(N)C=N | 104 ± 1 | 18 ± 1 | loss of ethane |
| CC[C@@H](N)[C@@H](C)CN | 120 ± 1 | 2 ± 1 |  |

Start: CC1=C(O)C1(O)Cl

| product | barrier (kcal/mol) | reaction energy (kcal/mol) | kind |
|---|---|---|---|
| CC1=C(O)C1=[OH+].[Cl-] | 11 ± 1 | -14 ± 1 | dissociation |
| CC1=C(O)C1=O.Cl | 18 ± 1 | 0 ± 1 | loss of hydrogen chloride |
| C/C([C]O)=C(/O)Cl | 30 ± 1 | 3 ± 1 | ring opening |
| C/C=C(\O)C(=O)Cl | 36 ± 1 | -47 ± 1 |  |
| CC1=C(Cl)C1=O.O | 51 ± 1 | 1 ± 1 | loss of water |

Start: C[C@@H]1BC2=CCC[C@@H](C)C2=C1

| product | barrier (kcal/mol) | reaction energy (kcal/mol) | kind |
|---|---|---|---|
| C[C@@H]1BC2=CC[C@H]3[C@@H](C)[C@@]23C1 | 103 ± 2 | 19 ± 1 |  |

Start: C=C1C=NC1.C=CCPCC

| product | barrier (kcal/mol) | reaction energy (kcal/mol) | kind |
|---|---|---|---|
| C=C1CNC1C/C=C/PCC | 28 ± 1 | -20 ± 1 | addition |
| C=C1C=NC1CCCPCC | 35 ± 1 | -25 ± 1 | addition |
| C=C1C=N[C@@H]1[C@H](C)CPCC | 39 ± 1 | -27 ± 1 | addition |
| CCPCC1CC2=CN(C2)C1 | 48 ± 1 | 26 ± 1 | [4+2] cycloaddition |

Start: CP1=NC=1F

| product | barrier (kcal/mol) | reaction energy (kcal/mol) | kind |
|---|---|---|---|
| C/P=N/[C]F | 35 ± 1 | 16 ± 1 | ring opening |
| CP(F)C#N | 48 ± 2 | -49 ± 1 |  |
| C=PC(=N)F | 65 ± 2 | -8 ± 1 |  |

Start: CCC1C/C1=C\O

| product | barrier (kcal/mol) | reaction energy (kcal/mol) | kind |
|---|---|---|---|
| C=C1[C@@H](O)[C@@H]1CC | 41 ± 2 | 6 ± 1 | [1,3] shift of a group |
| C=C1[C@@H](CC)[C@H]1O | 42 ± 2 | 6 ± 1 | [1,3] shift of a group |
| CC/C=C/C=C\O | 82 ± 1 | -20 ± 1 |  |